[1,5] hydrogen shift, calculated (electronic energies, gas phase; closed-shell steps only; from a machine-learned potential)

barrier, reaction energy in eV
C#CC(O)(SC)/C(N=O)=N/N>>C#CC(O)(SC)/C(N=N)=N/O  0.23 ± 0.09  -0.13 ± 0.09
C/N=C(\C=S)C1CC1>>C=N/C(=C\S)C1CC1  1.16 ± 0.02  0.05 ± 0.02
C=C/C(=C\CC)CC>>C/C=C(\C=C\C)CC  1.68 ± 0.02  -0.11 ± 0.01
CC#CC#CS[SiH3]>>C=C=C=C=CS[SiH3]  3.53 ± 0.02  0.41 ± 0.02
NC1=C(Cl)C(=O)CN1>>N=C1NCC(O)=C1Cl  4.48 ± 0.03  0.36 ± 0.02
NC1=C(Cl)C(=O)CN1>>NC1=NCC(O)=C1Cl  4.54 ± 0.03  0.26 ± 0.02